Partners for COC(=O)OCC1CO1: lowest calculated barriers found (gas phase, no zero-point energy; relative to separate molecules; from a machine-learned potential, ±2 kJ/mol)

barrier and reaction energy in kJ/mol
formaldehyde oxide → CO[C@]1(OC[C@@H]2CO2)OCOO1   14   -140
formic acid → CO[C@](O)(OC=O)OC[C@@H]1CO1   72   38
hydrogen chloride → COC(=O)OCC(O)CCl   147   -135
ethanol → CCO[C@](O)(OC)OC[C@@H]1CO1   173   7
water → COC(O)(O)OCC1CO1   196   19
1,3-butadiene → CO[C@]1(OC[C@H]2CO2)CC=CCO1   208   -14